Calculated reaction energies (gas phase, electronic energies; relative to separate molecules; ±0.8 kcal/mol)

C=C=Cc1ccccc1.CS
  C=C(Cc1ccccc1)SC   ΔE -32.4 kcal/mol  (addition)
  C=C=C[C@H]1C=CC=C[C@@H]1SC   ΔE +14.5 kcal/mol  (addition)